Calculated reactions (gas phase, electronic energies; relative to separate molecules; closed-shell steps only; from a machine-learned potential)

CC(=O)C([O-])c1cccs1
1. C=C([O-])C(O)c1cccs1; activation energy 19.3 ± 0.7 kcal/mol
2. CC(=O)C(O)c1[c-]ccs1; activation energy 22.4 ± 0.7 kcal/mol
3. CC([O-])(C=O)c1cccs1; activation energy 23.8 ± 0.7 kcal/mol
4. C/C([O-])=C(\O)c1cccs1; activation energy 40.0 ± 0.7 kcal/mol
5. CC(=O)[C@H]1O[C@@H]2C=CS[C-]21; activation energy 56.5 ± 0.7 kcal/mol

CCCC(=O)/C(Cl)=N\N
1. CCC/C(O)=C(\Cl)N=N; activation energy 13.1 ± 0.6 kcal/mol

C/C(N)=C/CC(C)B[SiH3]
1. CC(=N)CCC(C)B[SiH3]; activation energy 77.7 ± 0.6 kcal/mol
2. C=C([NH3+])[CH-]CC(C)B[SiH3]; activation energy 79.0 ± 0.6 kcal/mol

C1O[SiH2]1.OC1C=NC1
1. CO[SiH2]C1=NCC1O; activation energy 48.5 ± 0.6 kcal/mol

CCNCC(C)(Br)CN
1. Br.C=C(CN)CNCC; activation energy 46.5 ± 0.6 kcal/mol
2. CCNCC(CN)CBr; activation energy 61.4 ± 0.6 kcal/mol
3. C.C=NCC(C)(Br)CN; activation energy 88.8 ± 2.1 kcal/mol
4. C=N.CCNCC(C)Br; activation energy 105.7 ± 0.6 kcal/mol

Cc1cccc(O)c1N
1. CC1=CC=CC([O-])C1=[NH2+]; activation energy 70.8 ± 0.7 kcal/mol
2. CC1=C(N)C(=O)CC=C1; activation energy 71.7 ± 0.6 kcal/mol
3. N[C@]12C[C@H]1C=CC=C2O; activation energy 87.3 ± 2.1 kcal/mol
4. CC1=CCC=C(O)C1=N; activation energy 109.6 ± 0.6 kcal/mol

CN(CCl)N=S.[SiH3]C1CCO1
1. CN(CCl)/N=[SH]/[SiH2]C1CCO1; activation energy 30.2 ± 0.8 kcal/mol
2. CNCCl.S=N[SiH2]C1CCO1; activation energy 62.6 ± 0.8 kcal/mol

CN(N)C(C)(C)C(=O)F
1. CC(C)=C(O)F.CN=N; activation energy 49.4 ± 0.7 kcal/mol
2. CN=C(C)C.NC(=O)F; activation energy 59.7 ± 0.6 kcal/mol